Calculated reactions, lowest barriers found (gas phase, no zero-point energy; products apart; from a machine-learned potential)

product, reaction energy, barrier (eV)

Reactions of COCSC1=CN[C@@H](C)[C@H]1N
COCSC1=CC(C)N=C1.N	0.35 ± 0.03	2.05 ± 0.03  (loss of ammonia)
COCS[C@]1(C=N)[C@H](N)[C@@H]1C	0.75 ± 0.03	2.95 ± 0.09  ([1,3] shift of a group)
COCS[C@@]12CN[C@@H](C1)[C@H]2N	0.76 ± 0.03	3.45 ± 0.09
COCS[C@]12CN[C@@H](C)[C@H]1N2	0.56 ± 0.03	3.66 ± 0.03
CCN/C=C(\C=N)SCOC	0.28 ± 0.03	4.33 ± 0.03